Reactions found by calculation (gas phase, electronic energies; reactants and products apart; closed-shell steps only; machine-learned potential, ±0.6 kcal/mol)

reactant: CS/[CH:1]=[CH:2]\O.[N+](#[CH:3])[O-:4]
product: CS[C@H:1]1[C@@H:2](O)[CH:3]=N[O:4]1
bonds: formed C1–O4, C2–C3
barrier: 19.5 kcal/mol
reaction energy: -37.7 kcal/mol

reactant: CS/C=C\O.[N+](#[CH:1])[O-:2]
product: CS/C=C\O.[N+](#[C-:1])[OH:2]
bonds: broken C1–H3; formed O2–H3
barrier: 45.5 kcal/mol
reaction energy: 14.7 kcal/mol


reactant: C=C(C)[CH:1]1N=C[NH:4][NH:3][CH2:2]1
product: C=C(C)/[CH:1]=N\C=[NH:4].[CH2:2]=[NH:3]
bonds: broken C1–C2, N3–N4
barrier: 50.2 kcal/mol
reaction energy: 17.4 kcal/mol

reactant: C=C(C)C1[CH2:1][NH:2][NH:3]C=[N:4]1
product: C=C(C)C([CH:1]=[NH:2])[NH:4]C=[NH:3]
bonds: broken C1–H5, N2–N3; formed N4–H5
barrier: 71.8 kcal/mol
reaction energy: -15.2 kcal/mol

reactant: C=C(C)[CH:1]1C[NH:2]NC=N1
product: C=C(C)[C-:1]1C[NH2+:2]NC=N1
bonds: broken C1–H3; formed N2–H3
barrier: 77.2 kcal/mol
reaction energy: 59.4 kcal/mol

reactant: C=[C:1]([CH3:2])[CH:3]1CNN[CH:4]=N1
product: C1NN[CH2:4]N=[CH:3]1.C=[C:1]=[CH2:2]
bonds: broken C1–C3, C2–H5; formed C4–H5
barrier: 82.1 kcal/mol
reaction energy: 47.8 kcal/mol